Calculated reactions, lowest barriers found (gas phase, no zero-point energy; reactants and products apart; closed-shell steps only; ±0.6 kcal/mol)

reaction, barrier, reaction energy (kcal/mol)
C=C(C)C(=S)C(N)(O)F -> C=C(C)C(=S)C(N)=O.F | 22.2 | -4.5
C=C(C)C(=S)C(N)(O)F -> CC1=C([S-])C(O)(F)[NH2+]C1 | 33.6 | 8.7
C=C(C)C(=S)C(N)(O)F -> C=C(C)C(=S)C(=O)F.N | 44.9 | 6.6
C=C(C)C(=S)C(N)(O)F -> CC(C)=C=S.NC(=O)F | 50.9 | -0.2
C=C(C)C(=S)C(N)(O)F -> C=C(C)C(=S)C(=N)F.O | 66.9 | 16.2
CN1CCC1F.CNC#CC=S -> CNC(=C=CS)[C@@H]1CN(C)[C@@H]1F | 60.7 | -24.8
CCC(CN)O[SiH3] -> CCC1CN[SiH2]O1.[H][H] | 44.5 | -0.7
CCC(CN)O[SiH3] -> CC/C=C\N.O[SiH3] | 67.2 | 12.8
CCC(CN)O[SiH3] -> CC/C=C/N.O[SiH3] | 69.1 | 13.0
CCC(CN)O[SiH3] -> C/C=C/CN.O[SiH3] | 69.3 | 16.6
CCC(CN)O[SiH3] -> C=C(CC)O[SiH3].N | 72.3 | 11.8
CCC(CN)O[SiH3] -> NCC1CC[SiH2]O1.[H][H] | 74.7 | 12.8
CCOCC(N)(C=N)CC -> CCO/C=C(\C=N)CC.N | 77.0 | 9.3
CCOCC(N)(C=N)CC -> CC.CCOCC(=N)C=N | 102.4 | 14.2
CCOCC(N)(C=N)CC -> CCC(=N)C=N.CCOC | 107.5 | 17.5